Calculated barriers (gas phase, no zero-point energy; relative to the pair in contact; machine-learned potential, ±1.6 kJ/mol)

reactant: [CH3:1][CH:2]=[O:4].[Cl-:3].[FH:5]
product: [CH2:1]([CH2:2][OH:4])[Cl:3].[F-:5]
bonds: broken C1–H6, H7–F5; formed C1–Cl3, C2–H6, O4–H7
barrier: 215 kJ/mol